Calculated reactions, lowest barriers found (gas phase, electronic energies; products apart; closed-shell steps only; ±3 kJ/mol)

reactant: O=C(F)[C@@H](F)[C@H]1COC=N1
product: C/C(=N\C=O)C(F)C(=O)F
reaction energy: 16 kJ/mol
barrier: 302 kJ/mol

reactant: O=C(F)[C@@H](F)[C@H]1COC=N1
product: [C-]#[N+][C@H](CO)[C@H](F)C(=O)F
reaction energy: 103 kJ/mol
barrier: 314 kJ/mol

reactant: O=C(F)[C@@H](F)[C@H]1COC=N1
product: O/C(F)=C(/F)C1COC=N1
reaction energy: 88 kJ/mol
barrier: 337 kJ/mol

reactant: O=C(F)[C@@H](F)[C@H]1COC=N1
product: O=C/N=C\CC(F)C(=O)F
reaction energy: 31 kJ/mol
barrier: 340 kJ/mol

reactant: O=C(F)[C@@H](F)[C@H]1COC=N1
product: FC(F)C1COC=N1.[C-]#[O+]
reaction energy: 36 kJ/mol
barrier: 364 kJ/mol

reactant: O=C(F)[C@@H](F)[C@H]1COC=N1
product: [CH]/N=C(\CO)C(F)C(=O)F
reaction energy: 220 kJ/mol
barrier: 375 kJ/mol